Calculated reaction energies (gas phase, no zero-point energy; reactants and products apart; closed-shell steps only; ±0.7 kcal/mol)

CC(C=O)SC(C)(C)C
→ C/C(=C/O)SC(C)(C)C: energy change 2 kcal/mol  ([1,3] hydrogen shift)
→ CC(C)(C)S.CC=C=O: energy change 22 kcal/mol
→ CC(=S)C=O.CC(C)C: energy change 20 kcal/mol
→ C[C@H]1SC(C)(C)C[C@H]1O: energy change -9 kcal/mol
→ CC(C)(C)SCCC=O: energy change 2 kcal/mol

---

C/C(F)=C(/C)S.CC1CSS1
→ C/C(F)=C(/C)SSCC(C)S: energy change -26 kcal/mol

---

CNOC=C=C(C#N)OC
→ C=N.CO/C(C#N)=C\C=O: energy change -41 kcal/mol
→ C[NH2+]OC#C[C-](C#N)OC: energy change 53 kcal/mol  ([1,3] hydrogen shift)
→ C=O.CNOCC#CC#N: energy change 14 kcal/mol  (loss of formaldehyde)
→ C=N.COC(=C=CO)C#N: energy change -18 kcal/mol
→ CNO/C=C(\C)C(=O)C#N: energy change -41 kcal/mol  ([1,3] shift of a group)
→ C=O.CNOC=C=C=C=N: energy change 44 kcal/mol  (loss of formaldehyde)
→ CNOC#CC(=C=N)OC: energy change 40 kcal/mol  ([1,5] hydrogen shift)

---

O=N/C(CCl)=C(/Cl)NCO
→ OCNC1(Cl)ON=C1CCl: energy change 7 kcal/mol  (ring closure (ring of 4))
→ N=C(Cl)/C(CCl)=N\OCO: energy change -8 kcal/mol  ([1,5] shift of a group)
→ C=O.N=C(Cl)C(CCl)N=O: energy change 29 kcal/mol  (loss of formaldehyde)

---

CC(=S)C(=S)OCN
→ CC(=S)C(=O)SCN: energy change -9 kcal/mol  ([1,3] shift of a group)
→ C=C1SC1(S)OCN: energy change 26 kcal/mol
→ C/C([S-])=C(\S)OC=[NH2+]: energy change 37 kcal/mol  ([1,4] hydrogen shift)
→ CC(S)=C=S.NC=O: energy change 13 kcal/mol
→ CC1=C(S)S1.NC=O: energy change 34 kcal/mol

---

CC(C)=C1BC1.OBOC=S
→ BCC(B(O)OC=S)=C(C)C: energy change -44 kcal/mol
→ CC(C)(SCOBO)C1=CB1: energy change -32 kcal/mol  (addition)